Isomers, calculated energies in kcal/mol (electronic energies, gas phase; best shapes found; ±0.5 kcal/mol)

isomer,energy
C=C/C(O)=C\N=O,0
O=NC1CCC1=O,2
O=NC1C=C(O)C1,13
C[C@H]1C(=O)[C@H]1N=O,22
O/N=C\C1C=C1O,26
O=N[C@H]1[C@@H]2C[C@@]21O,38

isomer,energy
C=C1CC(C)=NN1,0
C[C@]12C[C@H]1CN=N2,15
CC1=NN2CC2C1,17
C=CCC(C)=[N+]=[N-],24
C=CCC(=C)N=N,28

isomer,energy
CC/C(C)=C/C(N)=O,0
CC/C(C)=C/C(=N)O,12
CCC1(C)C=C(O)N1,37
CCC(C)=C=C(N)O,39

isomer,energy
CC1=C(C)OCNC1,0
C=NCC(C)C(C)=O,2
C=NC/C(C)=C(/C)O,10
C=C=C(C)CNCO,29